Computed reactions, easiest found (gas phase, electronic energies; products apart; machine-learned potential, ±0.7 kcal/mol)

Start: CNC1(Cl)NC1(C)C
  CNC1=NC1(C)C.Cl   barrier 19.0 kcal/mol; reaction energy 17.1 kcal/mol  (loss of hydrogen chloride)
  C/N=C1\NC1(C)C.Cl   barrier 24.8 kcal/mol; reaction energy 21.2 kcal/mol  (loss of hydrogen chloride)
  C/N=C(\Cl)C(C)(C)N   barrier 43.5 kcal/mol; reaction energy -18.4 kcal/mol
  C=C(C)C(N)(Cl)NC   barrier 67.9 kcal/mol; reaction energy -8.8 kcal/mol
  CNC(C)(C)C(=N)Cl   barrier 91.3 kcal/mol; reaction energy -15.6 kcal/mol

---

Start: CCC(O)C(Cl)(CC)CC
  C/C=C(/CC)C(O)CC.Cl   barrier 47.0 kcal/mol; reaction energy 21.8 kcal/mol  (loss of hydrogen chloride)
  CCC(O)=C(CC)CC.Cl   barrier 52.9 kcal/mol; reaction energy 18.6 kcal/mol  (loss of hydrogen chloride)
  C/C=C(\CC)C(O)CC.Cl   barrier 58.2 kcal/mol; reaction energy 21.6 kcal/mol  (loss of hydrogen chloride)
  C/C=C/C(Cl)(CC)CC.O   barrier 76.1 kcal/mol; reaction energy 14.2 kcal/mol  (loss of water)
  CC.CCC(Cl)(C=O)CC   barrier 90.5 kcal/mol; reaction energy 15.7 kcal/mol  (loss of ethane)
  CCC(Cl)CC.CCC=O   barrier 94.0 kcal/mol; reaction energy 14.6 kcal/mol
  C/C=C\O.CCC(Cl)CC   barrier 112.9 kcal/mol; reaction energy 23.1 kcal/mol